Calculated relative energies of isomers, kcal/mol (gas phase, no zero-point energy; best shapes found; from a machine-learned potential, ±0.6 kcal/mol)

| isomer | energy |
|---|---|
| CC1=CN=C(C)CN1N | 0.0 |
| C=C1CN(N)C(C)=CN1 | 7.0 |
| C=C1C[N+](=N)[C-](C)CN1 | 22.3 |